Computed reactions, easiest found (gas phase, no zero-point energy; relative to separate molecules; ±4 kJ/mol)

# C=C(Cl)C(=S)S.O=C1CNSC1

| product | barrier (kJ/mol) | reaction energy (kJ/mol) | kind |
|---|---|---|---|
| SC1=C(Cl)COC2(CNSC2)S1 | 71 | -89 | [4+2] cycloaddition |